Loss of hydrogen cyanide, calculated (electronic energies, gas phase; products apart; closed-shell steps only; ±0.6 kcal/mol)

barrier, reaction energy in kcal/mol
C=N[C@]1(C)C=C[C@H]1O → C#N.CC1=CCC1O: 47.3, +1.2
C/C(N)=C/SC=N → C#N.C/C([NH3+])=C/[S-]: 38.7, +33.9
C#C/C(=C\C=O)O/C=N/C=N → C#C/C(=C\C=O)OC=N.C#N: 70.8, +10.1
C/C(N)=C/SC=N → C#N.CC(N)C=S: 44.7, +21.0
CB/N=C\CC1CN1 → C#N.C=CCNBC: 32.0, -10.4
C=NC(C)(F)C(=N)N → C#N.CC(F)=C(N)N: 59.5, +19.9